Computed reactions and their energies (gas phase, no zero-point energy; reactants and products apart; closed-shell steps only; from a machine-learned potential)

product, reaction energy (kcal/mol)

C#CC(N=N)N(CC)CC
C#C[CH-][NH+](CC)CC.N#N	-11.4 ± 0.7
C=C=CN(CC)CC.N#N	-59.3 ± 0.7
C=C1CCN(CC)C1N=N	-36.0 ± 0.7

C=C1CCCS1.C[C@H]1S[C@@]1(C)O
C[C@@]1(O)S[C@@]1(C)C[C@H]1CCCS1	-21.9 ± 0.8

C=CC(N)(N=C)SCC
C=C/C(N)=N/C.CC=S	+7.7 ± 0.6
C#C.CCS/C(N)=N/C	+24.9 ± 0.6
C=C=C(N=C)SCC.N	+27.2 ± 0.6

C=NO/C(=C\CP)CCC
C#N.CCCC(=O)CCP	-37.4 ± 0.7
C=NC(CP)C(=O)CCC	-36.7 ± 0.7
CCCC1(/C=C\P)CNO1	+14.1 ± 0.7

C=C(/N=N\C)C(C)C
C=N/N=C(\C)C(C)C	-18.7 ± 0.6
C=[NH+][N-]C(=C)C(C)C	+6.2 ± 0.6

CC/C=C/CC.N=O.O=S=O
CC/C=C/CCONS(=O)O	-21.1 ± 0.8

CC=C=C(C)/C=C\O
C/C=C/C(C)=C\C=O	-20.1 ± 0.3
C=CC1=C(C)C1CO	+22.4 ± 0.3

BrC1=NC=NC1.N#COC(=O)F
O=C=NC1(Br)CN=CN1C(=O)F	-51.7 ± 0.8
N=C(OC(=O)F)n1cncc1Br	-36.7 ± 0.8
O=C(F)OC1=NN2C=NC1(Br)C2	+15.0 ± 0.8